Calculated reactions, lowest barriers found (gas phase, electronic energies; products apart; closed-shell steps only)

**O=C(CC(F)(F)F)CC(F)(F)F**
- O/C(=C/C(F)(F)F)CC(F)(F)F: ΔE = 9.4 ± 0.8 kcal/mol, barrier 65.6 ± 0.8 kcal/mol
- O/C(=C\C(F)(F)F)CC(F)(F)F: ΔE = 6.8 ± 0.8 kcal/mol, barrier 68.4 ± 0.8 kcal/mol
- F.O=C(C=C(F)F)CC(F)(F)F: ΔE = 27.8 ± 0.8 kcal/mol, barrier 70.8 ± 0.8 kcal/mol
- CC(F)(F)F.O=C=CC(F)(F)F: ΔE = 22.8 ± 0.8 kcal/mol, barrier 95.3 ± 0.8 kcal/mol
- O=C(CC(F)(F)F)C(F)C(F)F: ΔE = 16.2 ± 0.8 kcal/mol, barrier 107.7 ± 0.8 kcal/mol
- O=C(CC(F)(F)F)C(F)(F)CF: ΔE = 18.4 ± 0.8 kcal/mol, barrier 110.4 ± 0.8 kcal/mol

---

**CC(=O)OCC(=O)COS(C)(=O)=O**
- C=C1OCC(O)(COS(C)(=O)=O)O1: ΔE = 17.5 ± 0.9 kcal/mol, barrier 58.3 ± 0.9 kcal/mol
- CC(=O)O/C=C(/O)COS(C)(=O)=O: ΔE = 9.6 ± 0.9 kcal/mol, barrier 70.7 ± 0.9 kcal/mol
- C=S(=O)(O)OCC(=O)COC(C)=O: ΔE = 48.2 ± 0.9 kcal/mol, barrier 71.3 ± 0.9 kcal/mol
- CS(=O)(=O)OCC1(O)COC(=O)C1: ΔE = -7.3 ± 0.9 kcal/mol, barrier 82.5 ± 0.9 kcal/mol
- CC(=O)OCS1(C)(=O)OCC(=O)O1: ΔE = 39.0 ± 0.9 kcal/mol, barrier 108.2 ± 0.9 kcal/mol

---

**CCC(=O)CCOC**
- C=CC(=O)CC.CO: ΔE = 16.6 ± 0.3 kcal/mol, barrier 60.2 ± 0.3 kcal/mol
- CC/C(O)=C/COC: ΔE = 8.3 ± 0.3 kcal/mol, barrier 69.5 ± 0.3 kcal/mol
- C/C=C(\O)CCOC: ΔE = 11.4 ± 0.3 kcal/mol, barrier 74.3 ± 0.3 kcal/mol
- CC=C=O.CCOC: ΔE = 29.4 ± 0.3 kcal/mol, barrier 85.7 ± 0.4 kcal/mol
- C=C.COCCC=O: ΔE = 33.4 ± 0.3 kcal/mol, barrier 87.2 ± 0.3 kcal/mol

---

**N#CCC(=O)CCl**
- N#C/C=C(/O)CCl: ΔE = 3.4 ± 0.5 kcal/mol, barrier 63.5 ± 0.5 kcal/mol
- N#C/C=C(\O)CCl: ΔE = 2.2 ± 0.5 kcal/mol, barrier 67.3 ± 0.5 kcal/mol
- N#CC/C(O)=C\Cl: ΔE = 10.0 ± 0.5 kcal/mol, barrier 68.6 ± 0.5 kcal/mol
- C=C=NC(=O)CCl: ΔE = 22.9 ± 0.5 kcal/mol, barrier 69.8 ± 0.5 kcal/mol
- C=C=N.O=C=CCl: ΔE = 57.7 ± 0.5 kcal/mol, barrier 79.4 ± 0.5 kcal/mol
- O=C(CCl)C1C=N1: ΔE = 39.2 ± 0.5 kcal/mol, barrier 81.0 ± 2.1 kcal/mol
- N=C=CC(=O)CCl: ΔE = 18.3 ± 0.5 kcal/mol, barrier 81.8 ± 0.5 kcal/mol

---

**CN(C)CC(=O)C[Si](C)(C)C**
- CN(C)C/C(O)=C/[Si](C)(C)C: ΔE = 6.9 ± 0.8 kcal/mol, barrier 64.2 ± 0.8 kcal/mol
- C=C(O)C[Si](C)(C)C.C=NC: ΔE = 26.4 ± 0.8 kcal/mol, barrier 67.0 ± 0.8 kcal/mol
- [CH]N(C)CC(O)C[Si](C)(C)C: ΔE = 40.9 ± 0.8 kcal/mol, barrier 71.7 ± 0.8 kcal/mol
- C.C=[Si](C)CC(=O)CN(C)C: ΔE = 54.3 ± 0.8 kcal/mol, barrier 97.2 ± 0.8 kcal/mol

---

**CC#CCC(=O)COC(F)(F)F**
- Cc1ccc(COC(F)(F)F)o1: ΔE = -30.0 ± 0.8 kcal/mol, barrier 61.6 ± 0.9 kcal/mol
- CC1=C=CC(COC(F)(F)F)O1: ΔE = 36.6 ± 0.8 kcal/mol, barrier 67.8 ± 0.9 kcal/mol
- CC#CC/C(O)=C\OC(F)(F)F: ΔE = 10.0 ± 0.8 kcal/mol, barrier 69.8 ± 0.8 kcal/mol
- CC#C/C=C(\O)COC(F)(F)F: ΔE = 1.9 ± 0.8 kcal/mol, barrier 71.3 ± 0.8 kcal/mol
- C=C=CC.O=C=COC(F)(F)F: ΔE = 43.8 ± 0.8 kcal/mol, barrier 73.1 ± 0.9 kcal/mol
- CC#CC.O=C=COC(F)(F)F: ΔE = 39.7 ± 0.8 kcal/mol, barrier 92.1 ± 0.8 kcal/mol